Calculated reactions, lowest barriers found (gas phase, electronic energies; products apart; closed-shell steps only; machine-learned potential)

# C[C@H](CBr)C/N=C(\N)[C@@H](C)S

| product | barrier (kJ/mol) | reaction energy (kJ/mol) | kind |
|---|---|---|---|
| C[C@H](CBr)CN[C@]1(N)S[C@@H]1C | 290 ± 3 | +56 ± 3 |  |
| CC(CBr)CN=C=N.CCS | 429 ± 3 | +113 ± 3 |  |


# C#C/C(N=C)=C(/Br)OC

| product | barrier (kJ/mol) | reaction energy (kJ/mol) | kind |
|---|---|---|---|
| C#CC(C)(N=C)C(=O)Br | 213 ± 9 | -100 ± 3 | [1,3] shift of a group |
| C#N.C=C=C=C(Br)OC | 223 ± 3 | +47 ± 3 | loss of hydrogen cyanide |


# CCNNOCC[SiH3]

| product | barrier (kJ/mol) | reaction energy (kJ/mol) | kind |
|---|---|---|---|
| CCN=N.OCC[SiH3] | 119 ± 2 | -67 ± 2 |  |
| CCNN[SiH2]CCO | 259 ± 2 | -215 ± 2 |  |
| CCNCC[SiH3].N=O | 278 ± 9 | +55 ± 9 |  |